Easiest reactions found, calculated (electronic energies, gas phase; products apart; from a machine-learned potential, ±0.5 kcal/mol)

**CCC(O)=C=CF**
- C#CC(=O)CC.F: reaction energy 1.7 kcal/mol, barrier 34.5 kcal/mol  (loss of hydrogen fluoride)
- CCC(=O)/C=C\F: reaction energy -26.2 kcal/mol, barrier 40.7 kcal/mol  ([1,3] hydrogen shift)
- C#C/C(O)=C/C.F: reaction energy 9.1 kcal/mol, barrier 56.6 kcal/mol  (loss of hydrogen fluoride)
- C#C/C(O)=C\C.F: reaction energy 9.5 kcal/mol, barrier 57.6 kcal/mol  (loss of hydrogen fluoride)
- CC.O=C=C=CF: reaction energy 12.8 kcal/mol, barrier 91.3 kcal/mol  (loss of ethane)